Computed reactions, easiest found (electronic energies, gas phase; reactants and products apart; machine-learned potential)

Reactions of C=C(C)C1=C(N=O)NC1

| product | barrier (eV) | reaction energy (eV) | kind |
|---|---|---|---|
| C=C(C)C(=C)C(=N)N=O | 1.38 ± 0.03 | -0.45 ± 0.09 | ring opening |
| CC1=CC12CN/C2=N/O | 2.18 ± 0.03 | 0.53 ± 0.03 |  |
| CC1=C2CNC2(N=O)C1 | 2.21 ± 0.03 | 1.50 ± 0.03 | ring closure (ring of 4) |
| C/C(C=O)=C1\CNC1=N | 2.61 ± 0.09 | -2.55 ± 0.03 |  |
| CC(C)=C1CN=C1N=O | 3.80 ± 0.09 | 0.02 ± 0.09 | [1,5] hydrogen shift |


Reactions of N#CC(O)(CP)SBr

| product | barrier (eV) | reaction energy (eV) | kind |
|---|---|---|---|
| N#CC(=O)CP.SBr | 2.00 ± 0.02 | 0.56 ± 0.02 |  |
| O=C(CP)SBr.[C-]#[NH+] | 2.51 ± 0.03 | 0.85 ± 0.02 |  |
| C=P.N=C=C(O)SBr | 2.53 ± 0.02 | 2.16 ± 0.02 |  |
| OC1(SBr)[C]NPC1 | 2.77 ± 0.03 | 0.87 ± 0.02 |  |
| N#CC(O)(P)CSBr | 2.95 ± 0.03 | 0.11 ± 0.02 |  |
| CP.N#CC(=O)SBr | 4.07 ± 0.02 | 0.54 ± 0.02 |  |


Reactions of COC(S)/C(F)=C/N

| product | barrier (eV) | reaction energy (eV) | kind |
|---|---|---|---|
| CO.N/C=C(\F)C=S | 1.65 ± 0.02 | 0.33 ± 0.02 | loss of methanol |
| CO/C=C(/F)C=N.S | 2.17 ± 0.03 | 0.83 ± 0.02 | loss of hydrogen sulfide |
| C=O.NC/C(F)=C/S | 2.17 ± 0.02 | 0.54 ± 0.02 | loss of formaldehyde |
| C=O.NC/C(F)=C\S | 2.18 ± 0.02 | 0.62 ± 0.02 | loss of formaldehyde |
| CO[C@H]1S[C@@]1(F)CN | 2.52 ± 0.02 | -0.04 ± 0.02 |  |
| CO[C@H]1S[C@]1(F)CN | 2.78 ± 0.03 | 0.01 ± 0.02 |  |


Reactions of COC(O)N=S.FC#CC1=CC1

| product | barrier (eV) | reaction energy (eV) | kind |
|---|---|---|---|
| CO[C@H](O)N1S[C@@H]2CC2=C=C1F | 0.02 ± 0.09 | -2.67 ± 0.09 | [4+2] cycloaddition |